Isomers by computed energy, kcal/mol (electronic energies, gas phase; best shapes found; ±0.4 kcal/mol)

CC(=O)CC/C=C(\C)C=O < CC(=O)CC/C=C(/C)C=O < C=CC(C)(C=O)OC(=C)C
0.0, 2.1, 27.1